Calculated relative energies of isomers, kJ/mol (gas phase, no zero-point energy; best shapes found; ±3 kJ/mol)

isomer,energy
CN1CCC(=N)C1,0
CCN(C)CC#N,1
CCN1C[C]NC1,158

---

isomer,energy
C=C(C)CC(CC)C(C)=S,0
C=C(C)C/C(CC)=C(\C)S,6
C=C(S)C1(CC)CC1(C)C,36
CC[C@@]12C[C@]1(C)C[C@@]2(C)S,48

---

isomer,energy
C=CC1=C/C(=C/S)C1C,0
C=CC1=C/C(=C\S)C1C,1
C=C/C(=C\C#CC)CS,19
C=C=C1C[C@@]2(CS2)[C@@H]1C,55
C=C=C1C=C(CS)C1C,69
C=CC1=C(C)C(CS)=C1,127
C=C(C)C1=CC(CS)=C1,135

---

isomer,energy
C/N=C(\N)C(C)=N,0
CNC(=N)C(C)=N,2
CNC(C)(N)C#N,24
CNC1(N)N=C1C,152